Loss of carbon monoxide, calculated (gas phase, electronic energies; products apart, ions in contact; closed-shell steps only; from a machine-learned potential)

barrier, reaction energy in kJ/mol
C=CSC(=O)Br → C=CSBr.[C-]#[O+]: 263 ± 9, 47 ± 2
CSCC(C#[O+])C(C)(C)C → C[S+]1CC1C(C)(C)C.[C-]#[O+]: 72 ± 3, -31 ± 3
CC(=N)C=O → C[C]N.[C-]#[O+]: 259 ± 2, 158 ± 1
N=C(C=O)CB(O)O → N[C]CB(O)O.[C-]#[O+]: 251 ± 3, 155 ± 2
C[C@@H](O)C(=N)[C@H](N)OC=O → C[C@@H](O)C(=N)[C@H](N)O.[C-]#[O+]: 316 ± 3, 45 ± 3
CCCCC(=O)Br → CCCCBr.[C-]#[O+]: 327 ± 2, 45 ± 2